[1,3] hydrogen shift, calculated (gas phase, no zero-point energy; closed-shell steps only; from a machine-learned potential)

barrier, reaction energy in kcal/mol
C=C(N)BOC>>COBC(C)=N  67.5 ± 0.4  +1.8 ± 0.4
C[S+]([BH2-]C12CC1C2)/C(S)=C\F>>C[S+]([BH2-]C12CC1C2)C(=S)CF  55.8 ± 0.8  -5.3 ± 0.8
CCC1=C(C)CCCC1=S>>CCC1=C(C)CCC=C1S  58.9 ± 0.7  +8.1 ± 0.7
CNC(=O)OC(N)F>>C/N=C(/O)OC(N)F  55.2 ± 0.6  +21.4 ± 0.6
C=CCC(=C)C(C)CN>>C=C(/C=C/C)C(C)CN  80.0 ± 0.6  -4.2 ± 0.6
COc1ccc(C(Cl)C[O-])cc1>>COc1ccc([C-](Cl)CO)cc1  30.4 ± 0.8  +7.1 ± 0.9